Loss of nitrogen, calculated (gas phase, electronic energies; products apart; closed-shell steps only; machine-learned potential, ±0.6 kcal/mol)

(barrier, reaction energy; kcal/mol)
CNC(O)(N=N)C(C)=O>>CN/C(O)=C(\C)O.N#N  12.1  -39.9
CNC(O)(N=N)C(C)=O>>CN/C(O)=C(/C)O.N#N  13.4  -38.7
N=NC12C=NCC1=CC2>>C1=NCC2=C1CC2.N#N  13.9  -58.7
N=NC12C=NCC1=CC2>>C1=C2CC=C2CN1.N#N  17.1  -44.9
N=NC1=C(N)NC1>>N#N.NC1=CCN1  77.3  -44.5